Easiest reactions found, calculated (gas phase, electronic energies; products apart; closed-shell steps only)

reaction, barrier, reaction energy (kcal/mol)
C=C1COC(OC)O1>>C=C(COC=O)OC  73 ± 1  -6 ± 1
C=C1COC(OC)O1>>C=C(COC)OC=O  77 ± 1  0 ± 1
C=C1COC(OC)O1>>CCC(=O)COC=O  84 ± 2  -27 ± 1
C=C1COC(OC)O1>>C=CCOC(=O)OC  85 ± 1  -18 ± 1
C=C1COC(OC)O1>>C=CC=O.COC=O  89 ± 1  1 ± 1
COC(C)ON1C2=C1CNC2>>C1NCC2N=C12.COC(C)=O  14 ± 1  -76 ± 1
COC(C)ON1C2=C1CNC2>>CC=O.COC12CNCC1=N2  19 ± 1  -54 ± 1
COC(C)ON1C2=C1CNC2>>CO[C@H](C)O[C@]12CNCC1=N2  32 ± 1  -66 ± 1
CCC(O)(Cl)C/C(N)=C\OC>>CCC(=O)C/C(N)=C\OC.Cl  31 ± 1  11 ± 1
CCC(O)(Cl)C/C(N)=C\OC>>CCC(=O)Cl.CO/C=C(\C)N  93 ± 1  11 ± 1
CCOC(C)(S)NN>>CC(=S)NN.CCO  33 ± 1  -1 ± 1
CCOC(C)(S)NN>>CCOC(C)([S-])[NH2+]N  37 ± 1  17 ± 1
CCOC(C)(S)NN>>C/C(S)=N/N.CCO  51 ± 1  4 ± 1
CCOC(C)(S)NN>>C/C(S)=N\N.CCO  58 ± 1  7 ± 1
CCOC(C)(S)NN>>CCOC(C)(N)NS  64 ± 2  -18 ± 1
CCOC(C)(S)NN>>C.CCOC(=S)NN  72 ± 1  -7 ± 1